Isomers, calculated energies in kcal/mol (gas phase, no zero-point energy; best shapes found)

| isomer | energy |
|---|---|
| ClC=C=C1C=CCO1 | 0 |
| C/C=C\C(=O)C#CCl | 7 ± 1 |
| ClC#CC1=CCCO1 | 8 ± 1 |
| O=C(C#CCl)C1CC1 | 11 ± 1 |
| ClC1=C=C=CCCO1 | 34 ± 1 |
| ClC#C[C-]1CCC=[O+]1 | 49 ± 2 |
| C=C[C-](C#CCl)[O+]=C | 62 ± 2 |

---

| isomer | energy |
|---|---|
| C/C(=C/O)C(=O)S | 0 |
| C/C(=C/O)C(O)=S | 1 ± 1 |
| CC(C=O)C(=O)S | 5 ± 1 |
| C/C(C=O)=C(/O)S | 6 ± 1 |